Computed reactions and their energies (electronic energies, gas phase; reactants and products apart; closed-shell steps only; machine-learned potential)

From CC1=NSC=C=C1N
- Cc1nsccc1=N: ΔE -1.57 ± 0.03 eV  ([1,3] hydrogen shift)
- C#C/C(N)=C(/C)N=S: ΔE 0.81 ± 0.09 eV  (ring opening)
- CC#N.NC#CC=S: ΔE 0.36 ± 0.02 eV  (retro-[4+2] cycloaddition)
- C=C1NSC=C=C1N: ΔE 0.72 ± 0.02 eV  ([1,3] hydrogen shift)
- CC1=C(N)C#CSN1: ΔE 1.58 ± 0.02 eV  ([1,5] hydrogen shift)

From CC(N)(CS)N1OO1
- CC(N)(C[SH]=O)N=O: ΔE -2.45 ± 0.02 eV
- CC(N)(CS)[N+](=O)[O-]: ΔE -3.40 ± 0.02 eV  (ring opening)
- CC(=N)CS.N1OO1: ΔE 1.02 ± 0.02 eV

From CCN(P)C(=O)OC
- CC/N=C(\OC)OP: ΔE 0.87 ± 0.02 eV  ([1,3] shift of a group)
- CCN1PC1=O.CO: ΔE 2.05 ± 0.02 eV  (loss of methanol)
- C=C.CO/C(O)=N\P: ΔE 1.76 ± 0.02 eV  (loss of ethylene)
- C=C.CO/C(O)=N/P: ΔE 1.70 ± 0.02 eV  (loss of ethylene)
- CCN=P.COC=O: ΔE 1.58 ± 0.02 eV
- CCN=P.CO[C]O: ΔE 3.46 ± 0.02 eV
- COC1(O)CCN1P: ΔE 1.43 ± 0.02 eV
- CCCN(P)C(=O)O: ΔE -0.46 ± 0.02 eV

From C=C/C(F)=C(/C)OC
- C=[O+][C-](C)/C(F)=C\C: ΔE 1.74 ± 0.02 eV  ([1,6] hydrogen shift)
- COC1(C)CC=C1F: ΔE 0.34 ± 0.02 eV  (ring closure (ring of 4))
- CC/C=C(/F)C(C)=O: ΔE -0.98 ± 0.02 eV  ([1,5] shift of a group)
- C=C(OC)/C(F)=C/C: ΔE -0.20 ± 0.02 eV  ([1,5] hydrogen shift)

From COCC(Br)(C=O)CC=S
- C=CSO/C=C(/Br)COC: ΔE 1.33 ± 0.03 eV  ([3,3] sigmatropic shift)
- C=CS.CO/C=C(\Br)C=O: ΔE 0.94 ± 0.03 eV
- Br.CO/C=C(/C=O)CC=S: ΔE 0.46 ± 0.03 eV  (loss of hydrogen bromide)
- Br.COC/C(C=O)=C/C=S: ΔE 0.70 ± 0.03 eV  (loss of hydrogen bromide)
- O=CCOCC(Br)CC=S: ΔE 0.07 ± 0.03 eV

From C=CCC(C)(O)C#CC
- C=CCC(C)=C=C(C)O: ΔE 0.00 ± 0.02 eV  ([3,3] sigmatropic shift)
- C=CC.CC#CC(C)=O: ΔE 0.51 ± 0.02 eV  (loss of propene)
- C=CCC1(C)O/C1=C/C: ΔE 0.25 ± 0.02 eV
- C#CC.C=CCC(C)=O: ΔE 0.58 ± 0.02 eV
- CC#CC1(O)CCCC1: ΔE -0.61 ± 0.02 eV

From C[C@]12CCC[C@H]1N2
- CC1=[NH+][CH-]CCC1: ΔE 0.96 ± 0.02 eV  (ring opening)
- CC1CCCC1=N: ΔE -0.65 ± 0.02 eV
- CC1=NCCCC1: ΔE -0.60 ± 0.02 eV
- C=C1CCCC1N: ΔE -0.23 ± 0.02 eV
- CC1=CCCC1N: ΔE -0.39 ± 0.02 eV
- CC1(N)C=CCC1: ΔE -0.36 ± 0.02 eV

From CC#CC(=S)C(N)CC
- C=C.CC#C/C(S)=C/N: ΔE 1.06 ± 0.03 eV  (loss of ethylene)
- CC=C=C=S.CCC=N: ΔE 1.03 ± 0.03 eV
- C=C=C=C(S)C(N)CC: ΔE 0.54 ± 0.03 eV  ([1,5] hydrogen shift)
- CC=C=C([S-])C(=[NH2+])CC: ΔE 0.17 ± 0.03 eV  ([1,4] hydrogen shift)
- CCC1NC(C)=CC1=S: ΔE -1.67 ± 0.03 eV
- C/C=C1/NC(CC)C1=S: ΔE -0.30 ± 0.03 eV

From CO/C=C/[SiH2]NO
- CO/C=C/[SiH](N)O: ΔE -3.79 ± 0.02 eV
- CO/C=C/N[SiH2]O: ΔE -2.81 ± 0.02 eV
- CO/C=C/[SiH]=N.O: ΔE -0.54 ± 0.02 eV  (loss of water)

From C[C@H]1OC=C[C@@H](C)O1
- C/C=C/C=O.CC=O: ΔE 0.67 ± 0.01 eV  (retro-[4+2] cycloaddition)
- C[C@H]1O[C@@]2(C)OC[C@@H]12: ΔE 0.99 ± 0.01 eV

From CCN(C)C(C)(CO)OC
- CC(=O)CO.CCN(C)C: ΔE 0.02 ± 0.03 eV
- C=C.CNC(C)(CO)OC: ΔE 0.75 ± 0.03 eV  (loss of ethylene)
- CCN(C)C(O)(CC)OC: ΔE -0.43 ± 0.03 eV

From CCNN=O.O=CC1NO1
- CC/N=N\O[C@H](O)[C@H]1NO1: ΔE -0.59 ± 0.03 eV  (addition)